Calculated relative energies of isomers, kcal/mol (gas phase, no zero-point energy; best shapes found; from a machine-learned potential, ±0.6 kcal/mol)

isomer,energy
CC(=O)/C(NO)=[NH+]/[O-],0.0
CC(=O)C1(NO)NO1,5.8
C=C(O)C1(NO)NO1,20.1
C[C@]1(O)ON[C@]12NO2,21.1
CC(=O)ON[C]NO,23.1